Loss of formaldehyde, calculated (gas phase, electronic energies; products apart; closed-shell steps only)

reaction energy in kcal/mol
- C=C1BC1(F)OC → C=O.CC1=C(F)B1: -17.3 ± 0.5
- C#CCN(CO)C(=O)CC → C#CC/N=C(/O)CC.C=O: +31.3 ± 0.7
- CC(C)(N)NCO → C=O.CC(C)(N)N: +16.6 ± 0.5
- CCC(C)(C#CN)CO → C=O.CCC(C)=C=CN: +17.4 ± 0.6
- C/C=C(\CBr)CCO → C=C(CC)CBr.C=O: +19.4 ± 0.6
- C/C=C/[C@@H](OC)[C@@H](C)P → C=O.CC/C=C/C(C)P: +11.2 ± 0.6
- COC/C=C/COO → C=CCCOO.C=O: +8.2 ± 0.3
- C#C[C@@H](OC)[C@@](C)(NO)OC → C=C=CC(C)(NO)OC.C=O: +7.5 ± 0.8
- OCSC1CO1 → C=O.SC1CO1: +20.8 ± 0.4
- C/C(C#N)=N\OCO → C/C(C#N)=N\O.C=O: +18.1 ± 0.6
- CCC(C)(C#CN)CO → C=O.CC/C(C)=C\[C]N: +35.9 ± 0.6
- C/C=C\CO[N+](=O)[O-] → C/C=C\ON=O.C=O: -6.2 ± 0.6
- CC/C(OC)=C(/C)CBr → C=O.CC/C=C(/C)CBr: +12.1 ± 0.6
- CC(C#CCO)[BH-]1C[SH+]1 → C#CC(C)[BH-]1C[SH+]1.C=O: +16.5 ± 0.6
- C=C=C(C)C(CC)COC → C=C=C(C)C(C)CC.C=O: +8.7 ± 0.4
- CN/C(CO)=C(\O)C#N → C=O.CN/C=C(\O)C#N: +21.0 ± 0.6